Lowest calculated barriers found (electronic energies, gas phase; reactants and products apart; closed-shell steps only)

{"reactant": "C/C=C/C(C)(C)N(BO)CC", "reactions_kcal_mol": [{"product": "CCC1OBN(CC)C1(C)C", "barrier": 64, "reaction_energy": -11, "error": 1}, {"product": "CC[C@@H]1[C@@H](C)N(BO)C1(C)C", "barrier": 97, "reaction_energy": -6, "error": 1}]}

{"reactant": "C/C(F)=C(/C)C(N)N", "reactions_kcal_mol": [{"product": "C/C(F)=C(/C)C=N.N", "barrier": 57, "reaction_energy": 8, "error": 1, "type": "loss of ammonia"}]}

{"reactant": "C#[N+][O-].C=O", "reactions_kcal_mol": [{"product": "C1=NOCO1", "barrier": 13, "reaction_energy": -38, "error": 1, "type": "[3+2] cycloaddition"}, {"product": "O=C/C=N\\O", "barrier": 32, "reaction_energy": -37, "error": 2, "type": "addition"}, {"product": "[O-][N+]#CCO", "barrier": 47, "reaction_energy": -19, "error": 1, "type": "addition"}]}